Loss of ethane, calculated (gas phase, electronic energies; products apart; closed-shell steps only; from a machine-learned potential)

(reaction energy, barrier; kcal/mol)
CCS/C=C(/C)C(O)P | C/C(C=S)=C(/O)P.CC | +8.2 ± 0.6 | 67.5 ± 0.6
CCC(N)(O)CC(C)(C)C | CC.CC(C)(C)CC(=N)O | +4.4 ± 0.7 | 96.5 ± 0.7
CCC(N)O | CC.NC=O | -0.5 ± 0.3 | 80.7 ± 0.4
C=CC(=S)C(O)CC | C=CC(=S)C=O.CC | +16.9 ± 0.6 | 93.4 ± 0.6
CCOCNC1CC1 | CC.O=CNC1CC1 | -12.2 ± 0.6 | 97.3 ± 2.1
CCC(C)(F)CO | C=C(F)CO.CC | +29.0 ± 0.5 | 118.4 ± 0.5
CCC(N)(O)c1ccc(OC)cc1 | CC.COc1ccc(C(=N)O)cc1 | +7.5 ± 0.9 | 97.9 ± 0.9
CCC(C)(S)C(F)=S | CC.CC(=S)C(F)=S | +22.5 ± 0.6 | 80.2 ± 0.6
CCC(N)(O)CF | CC.N=C(O)CF | +11.8 ± 0.5 | 98.3 ± 0.5
CCC(N)(O)CCl | CC.N=C(O)CCl | +12.5 ± 0.5 | 98.8 ± 0.5
CCC(N)(O)C1CC1 | CC.NC(=O)C1CC1 | -4.9 ± 0.6 | 77.7 ± 0.6
CCC[SiH2]C(O)CC | CC.CCC[SiH2]C=O | +16.6 ± 0.6 | 91.1 ± 0.6